[R]COCOC with hydrogen chloride: calculated barriers for 7 substituents R (gas phase, electronic energies; reactants and products apart; lowest routes found; from a machine-learned potential, ±0.6 kcal/mol)

R = methylsulfonyl: COCOCS(C)(=O)=O.Cl → CO.CS(=O)(=O)COCCl

| R | barrier (kcal/mol) | reaction energy (kcal/mol) |
|---|---|---|
| amino | 31.1 | 2.9 |
| dimethylphosphino | 36.8 | 2.8 |
| acetamido | 24.1 | 1.4 |
| H | 33.6 | 2.3 |
| methylsulfonyl | 44.6 | 6.8 |
| aminomethyl | 35.5 | 2.5 |
| silyl | 32.7 | 2.2 |